Loss of hydrogen cyanide, calculated barrier and reaction energy (gas phase, no zero-point energy; products apart; closed-shell steps only; from a machine-learned potential, ±0.03 eV)

barrier, reaction energy in eV
- C=NN(SC)C(=C)NCP → C#N.CS/N=C(/C)NCP: 1.64, -0.89
- C#CN(C)N=C → C#N.C=C=NC: 1.35, -1.20
- C=CC(N=C)N=C=N → C#N.C=C/C=N/C=N: 2.11, 0.10
- CC/C=C(\C)CC=N → C#N.CCC=C(C)C: 4.41, 0.36
- C=NC(C)=C=C(C)S → C#N.CC#CC(C)S: 1.98, 0.23
- N#CP(Cl)/N=N/CC=N → C#N.C=NNP(Cl)C#N: 1.37, -0.09
- CC/C=C(\C)CC=N → C#N.C=C(C)CCC: 1.86, 0.39
- C=NCC(C)=C=NO → C#N.C=C(C)/C=N/O: 1.75, -0.78